Calculated reactions, lowest barriers found (gas phase, no zero-point energy; products apart)

{
  "reactant": "O=C=C1S[C@@H]2C[C@H]1O2",
  "reactions_kcal_mol": [
    {
      "product": "O=CC/C=C1\\SC1=O",
      "barrier": 22,
      "reaction_energy": -14,
      "error": 1
    },
    {
      "product": "C=CO/C=C1\\SC1=O",
      "barrier": 43,
      "reaction_energy": 4,
      "error": 2
    }
  ]
}

{
  "reactant": "C[SiH2]C(C)C(=O)C(C)=O",
  "reactions_kcal_mol": [
    {
      "product": "C[C@@H]1C(=O)[C@@H](C)O[Si@@H]1C",
      "barrier": 46,
      "reaction_energy": -34,
      "error": 1
    },
    {
      "product": "C/C=[SiH]\\C.CC(=O)C=O",
      "barrier": 58,
      "reaction_energy": 53,
      "error": 1
    },
    {
      "product": "C[SiH2]/C(C)=C(\\O)C(C)=O",
      "barrier": 64,
      "reaction_energy": 6,
      "error": 1,
      "type": "[1,3] hydrogen shift"
    }
  ]
}

{
  "reactant": "CC(C)N1BCCC1(N)S",
  "reactions_kcal_mol": [
    {
      "product": "CC(C)N1BCCC1([NH3+])[S-]",
      "barrier": 31,
      "reaction_energy": 19,
      "error": 1,
      "type": "[1,3] hydrogen shift"
    },
    {
      "product": "CCBN(C(N)=S)C(C)C",
      "barrier": 75,
      "reaction_energy": 3,
      "error": 1
    },
    {
      "product": "CC(C)N1BCC=C1S.N",
      "barrier": 78,
      "reaction_energy": 17,
      "error": 1,
      "type": "loss of ammonia"
    },
    {
      "product": "C=CC.NC1(S)CCBN1",
      "barrier": 92,
      "reaction_energy": 21,
      "error": 1,
      "type": "loss of propene"
    },
    {
      "product": "CCBN(C(=N)S)C(C)C",
      "barrier": 101,
      "reaction_energy": 13,
      "error": 1
    }
  ]
}

{
  "reactant": "C/C=N\\C(F)=C1\\NC(C)O1",
  "reactions_kcal_mol": [
    {
      "product": "C\\C=N/C(F)=C([O-])/[NH+]=C\\C",
      "barrier": 33,
      "reaction_energy": 3,
      "error": 1,
      "type": "ring opening"
    }
  ]
}

{
  "reactant": "C=C/C(O)=C/O",
  "reactions_kcal_mol": [
    {
      "product": "OC1=CCC1O",
      "barrier": 40,
      "reaction_energy": 11,
      "error": 1,
      "type": "ring closure (ring of 4)"
    },
    {
      "product": "C/C=C(\\O)C=O",
      "barrier": 46,
      "reaction_energy": -14,
      "error": 1
    },
    {
      "product": "C=C=C=CO.O",
      "barrier": 93,
      "reaction_energy": 39,
      "error": 1,
      "type": "loss of water"
    }
  ]
}

{
  "reactant": "CC#C/C(N)=C(\\N)CC",
  "reactions_kcal_mol": [
    {
      "product": "CC=C=C(N)C(=N)CC",
      "barrier": 44,
      "reaction_energy": -3,
      "error": 1,
      "type": "[1,5] hydrogen shift"
    }
  ]
}

{
  "reactant": "C=C1CC(F)BC(=O)O1",
  "reactions_kcal_mol": [
    {
      "product": "C=C1CC(F)BO1.[C-]#[O+]",
      "barrier": 6,
      "reaction_energy": -27,
      "error": 1,
      "type": "loss of carbon monoxide"
    }
  ]
}

{
  "reactant": "CC(C)(N)C(C)(N)F",
  "reactions_kcal_mol": [
    {
      "product": "CC(=N)C(C)(C)N.F",
      "barrier": 39,
      "reaction_energy": 18,
      "error": 1,
      "type": "loss of hydrogen fluoride"
    },
    {
      "product": "C=C(F)C(C)(C)N.N",
      "barrier": 77,
      "reaction_energy": 27,
      "error": 1,
      "type": "loss of ammonia"
    },
    {
      "product": "CC(=N)F.C[C-](C)[NH3+]",
      "barrier": 79,
      "reaction_energy": 86,
      "error": 1
    },
    {
      "product": "C.CC(C)(N)C(=N)F",
      "barrier": 95,
      "reaction_energy": 18,
      "error": 2,
      "type": "loss of methane"
    }
  ]
}